Computed activation energies (gas phase, no zero-point energy; relative to separate molecules; closed-shell steps only; from a machine-learned potential, ±0.6 kcal/mol)

Reactant: CO/C(C)=N/C(C)O
Product: CC=O.COC(C)=N
Barrier: 44.5 kcal/mol

Reactant: CO/C(C)=N/C(C)O
Product: C=C(/N=C/C)OC.O
Barrier: 55.4 kcal/mol

Reactant: CO/C(C)=N/C(C)O
Product: C=C(/N=C\C)OC.O
Barrier: 60.0 kcal/mol

Reactant: CO/C(C)=N/C(C)O
Product: C=C/N=C(\C)OC.O
Barrier: 65.4 kcal/mol

Reactant: CO/C(C)=N/C(C)O
Product: C.C=C(/N=C/O)OC
Barrier: 77.9 kcal/mol

Reactant: CCCOSO.CP1CC1Cl
Product: CCCOSC(Cl)CP(C)O
Barrier: 56.8 kcal/mol

Reactant: CCCOSO.CP1CC1Cl
Product: CCCOCC(Cl)P(C)SO
Barrier: 69.7 kcal/mol

Reactant: COC[C@@]1(C)CC[C@@H](O)O1
Product: COCC(C)(O)CCC=O
Barrier: 47.6 kcal/mol

Reactant: COC[C@@]1(C)CC[C@@H](O)O1
Product: CO/C=C(/C)CCC(O)O
Barrier: 72.2 kcal/mol

Reactant: COC[C@@]1(C)CC[C@@H](O)O1
Product: CO/C=C(\C)CCC(O)O
Barrier: 72.3 kcal/mol

Reactant: COC[C@@]1(C)CC[C@@H](O)O1
Product: COC/C(C)=C\CC(O)O
Barrier: 85.0 kcal/mol

Reactant: COC[C@@]1(C)CC[C@@H](O)O1
Product: CCC(C)(COC)OC=O
Barrier: 86.3 kcal/mol

Reactant: COC[C@@]1(C)CC[C@@H](O)O1
Product: C=C(COC)OC(O)CC
Barrier: 116.3 kcal/mol

Reactant: COC[C@@]1(C)CC[C@@H](O)O1
Product: CCC(O)O/C(C)=C/OC
Barrier: 120.5 kcal/mol

Reactant: S=C=C=C(CS)C(=S)Cl
Product: Cl.S=C=C=C1CSC1=S
Barrier: 39.9 kcal/mol

Reactant: S=C=C=C(CS)C(=S)Cl
Product: S=C=C=C1CSSC1Cl
Barrier: 44.2 kcal/mol

Reactant: S=C=C=C(CS)C(=S)Cl
Product: C=S.S=C=C=C=C(S)Cl
Barrier: 53.1 kcal/mol

Reactant: S=C=C=C(CS)C(=S)Cl
Product: S=C(Cl)C1=C=C(S)SC1
Barrier: 54.0 kcal/mol

Reactant: CP(CO)/C(C=O)=C/O
Product: CP1COC(O)/C1=C\O
Barrier: 48.6 kcal/mol

Reactant: CP(CO)/C(C=O)=C/O
Product: CP(CO)C1=COC1O
Barrier: 61.1 kcal/mol

Reactant: CP(CO)/C(C=O)=C/O
Product: C/P=C(\C=O)CO.C=O
Barrier: 61.4 kcal/mol

Reactant: CC12C=CCC1=NC=N2
Product: CC12CC=CC1=NC=N2
Barrier: 37.1 kcal/mol

Reactant: CC12C=CCC1=NC=N2
Product: Cn1cnc2c1C=CC2
Barrier: 53.5 kcal/mol

Reactant: CC12C=CCC1=NC=N2
Product: C1=CC2=NC=NC(C1)C2
Barrier: 68.5 kcal/mol

Reactant: CC12C=CCC1=NC=N2
Product: CC12C=CC=C1N=CN2
Barrier: 77.1 kcal/mol

Reactant: CC12C=CCC1=NC=N2
Product: CC12C=CC=C1NC=N2
Barrier: 82.9 kcal/mol